Calculated reaction energies (gas phase, electronic energies; products apart; closed-shell steps only; from a machine-learned potential, ±0.3 kcal/mol)

From C=CC1C=CC=C1O

| product | reaction energy (kcal/mol) | kind |
|---|---|---|
| C=CC1=CC=CC1O | -0.3 | [1,5] hydrogen shift |
| C=CC1C=CC(O)=C1 | -1.3 | [1,5] shift of a group |
| C=CC1(O)C=CC=C1 | +6.2 | [1,5] shift of a group |
| O[C@]12C=C[C@@H]3[C@H](C1)[C@@H]32 | +19.2 |  |
| O[C@]12C=C[C@@H]3C[C@H]1[C@@H]32 | +22.6 |  |
| O=C1C=C[C@H]2CC[C@@H]12 | -11.6 |  |
| C=CC1C=CCC1=O | -9.8 | [1,3] hydrogen shift |
| C=CC1CC=CC1=O | -13.5 | [1,5] hydrogen shift |

From CONC(N)(O)O

| product | reaction energy (kcal/mol) | kind |
|---|---|---|
| CONC(=O)O.N | -3.1 | loss of ammonia |
| CON.NC(=O)O | -5.1 |  |
| CONC(N)=O.O | -6.3 | loss of water |
| CO/N=C(/N)O.O | +2.7 | loss of water |
| COC(N)(O)NO | +3.4 |  |

From N=C1CCC2NN12

| product | reaction energy (kcal/mol) | kind |
|---|---|---|
| N=C1CCC=[NH+][N-]1 | -5.6 | ring opening |
| NC1=[N+]2[N-]C2CC1 | +49.1 | [1,4] hydrogen shift |